Easiest reactions found, calculated (gas phase, no zero-point energy; relative to separate molecules; from a machine-learned potential, ±0.05 eV)

product, barrier, reaction energy (eV)

[N-]=[N+]=NC(=O)Cc1ccc([N+](=O)[O-])cc1.[SiH4]
O=[N+]([O-])c1ccc(CC2=N[NH+]=N[SiH3-]O2)cc1	1.74	-0.18
N=[N+]([SiH3])/N=C(\[O-])Cc1ccc([N+](=O)[O-])cc1	2.36	-0.49